Computed reactions, easiest found (gas phase, electronic energies; relative to separate molecules; products apart, ions in contact; closed-shell steps only; machine-learned potential)

**CC1SCC(=O)N1C**
- CC1SC=C(O)N1C: barrier 301 ± 2 kJ/mol, energy change 115 ± 2 kJ/mol
- CC(=O)N(C)C(C)=S: barrier 324 ± 9 kJ/mol, energy change 41 ± 2 kJ/mol
- C=CSC/C(O)=N/C: barrier 329 ± 2 kJ/mol, energy change 131 ± 2 kJ/mol
- CC1SC=C([O-])[NH+]1C: barrier 344 ± 2 kJ/mol, energy change 167 ± 2 kJ/mol
- C/N=C(\C)SCC=O: barrier 357 ± 2 kJ/mol, energy change 116 ± 2 kJ/mol
- C/N=C1/CO1.CC=S: barrier 361 ± 2 kJ/mol, energy change 331 ± 2 kJ/mol
- C=CSCC(=O)NC: barrier 371 ± 2 kJ/mol, energy change 70 ± 2 kJ/mol
- CN1CCSCC1=O: barrier 373 ± 2 kJ/mol, energy change 17 ± 2 kJ/mol
- C=C(O)N(C)C(C)=S: barrier 399 ± 3 kJ/mol, energy change 111 ± 2 kJ/mol
**CB(O)OC#N.O=C1CPC1=O**
- CB(O)OC(=N)OC1=PCC1=O: barrier 100 ± 4 kJ/mol, energy change -106 ± 4 kJ/mol
- CB(O)OC(=N)OC1=CPC1=O: barrier 136 ± 4 kJ/mol, energy change -71 ± 4 kJ/mol
- CB(O)OC1=NC(=O)PCC1=O: barrier 138 ± 4 kJ/mol, energy change -160 ± 4 kJ/mol
- CB(OC#N)OC1(O)CPC1=O: barrier 164 ± 4 kJ/mol, energy change -38 ± 4 kJ/mol
**Cc1nn(Cl)[nH]so1**
- CC(=O)/N=N/Cl.N=S: barrier 86 ± 2 kJ/mol, energy change 47 ± 9 kJ/mol
- CC(=O)/N=N\N=S.Cl: barrier 103 ± 3 kJ/mol, energy change 3 ± 9 kJ/mol
- CC1=NN(NCl)SO1: barrier 188 ± 3 kJ/mol, energy change 14 ± 2 kJ/mol
**NN(CO)CF.NSC1=CC1**
- NSC1(OCN(N)CF)CC1: barrier 178 ± 3 kJ/mol, energy change -152 ± 3 kJ/mol
- NN(CO)C(F)[S+](N)[C-]1CC1: barrier 219 ± 9 kJ/mol, energy change 89 ± 3 kJ/mol
- NS[C@H]1C[C@@H]1OCN(N)CF: barrier 221 ± 3 kJ/mol, energy change -133 ± 3 kJ/mol
**C[SiH2]PC1=CCC(O)CC1**
- C[SiH2]P=C1CCC(O)CC1: barrier 286 ± 3 kJ/mol, energy change 10 ± 3 kJ/mol
- C[SiH2]PC1=CC=CCC1.O: barrier 292 ± 3 kJ/mol, energy change 47 ± 3 kJ/mol
- C=CC(C/C=C/O)P[SiH2]C: barrier 372 ± 3 kJ/mol, energy change 107 ± 3 kJ/mol
- C/C=C(\CCC=O)P[SiH2]C: barrier 373 ± 3 kJ/mol, energy change 53 ± 3 kJ/mol
- CCC(O)CC=C=P[SiH2]C: barrier 398 ± 3 kJ/mol, energy change 112 ± 3 kJ/mol
**CC1(O)CCOC(F)(F)O1**
- CC(=O)CCOC(O)(F)F: barrier 180 ± 3 kJ/mol, energy change 6 ± 3 kJ/mol
- C=C(O)CCOC(O)(F)F: barrier 230 ± 3 kJ/mol, energy change 68 ± 3 kJ/mol
- C=C1CCOC(F)(F)O1.O: barrier 318 ± 3 kJ/mol, energy change 95 ± 3 kJ/mol
- C=CC(C)(O)OC(O)(F)F: barrier 331 ± 3 kJ/mol, energy change 59 ± 3 kJ/mol
- CCOC(F)(F)OC(C)=O: barrier 368 ± 3 kJ/mol, energy change 5 ± 3 kJ/mol
- C.O=C1CCOC(F)(F)O1: barrier 402 ± 3 kJ/mol, energy change 36 ± 3 kJ/mol
**CN(C)OC(C)(O)Cl**
- CC(=O)ON(C)C.Cl: barrier 92 ± 2 kJ/mol, energy change 11 ± 2 kJ/mol
- C=C(O)ON(C)C.Cl: barrier 132 ± 2 kJ/mol, energy change 101 ± 2 kJ/mol
- C=NC.CC(O)(O)Cl: barrier 243 ± 2 kJ/mol, energy change -56 ± 2 kJ/mol
- C=C(O)Cl.CN(C)O: barrier 318 ± 2 kJ/mol, energy change 132 ± 2 kJ/mol
**C=CC([O-])C(=O)CCC#N**
- C=CC(O)C(=O)C[CH-]C#N: barrier 33 ± 3 kJ/mol, energy change 20 ± 3 kJ/mol
- C=CC(O)/C([O-])=C/CC#N: barrier 69 ± 3 kJ/mol, energy change -50 ± 3 kJ/mol
- [CH-]=CC(O)C(=O)CCC#N: barrier 94 ± 3 kJ/mol, energy change 92 ± 3 kJ/mol
- C=CC1OCCC1=O.[C-]#N: barrier 151 ± 3 kJ/mol, energy change 33 ± 3 kJ/mol
- C=[C-]C(O)C(=O)CCC#N: barrier 154 ± 3 kJ/mol, energy change 93 ± 3 kJ/mol
- C=C/C(O)=C(\[O-])CCC#N: barrier 194 ± 3 kJ/mol, energy change -45 ± 3 kJ/mol
**C=C(N)C1NS1.OC(Br)CCCl**
- C[C@](N)(Br)[C@H]1NS1.O=CCCCl: barrier 53 ± 4 kJ/mol, energy change -25 ± 4 kJ/mol
**COPC=C1CC1**
- C=O.P=CC1CC1: barrier 187 ± 2 kJ/mol, energy change 66 ± 2 kJ/mol
- CO/P=C/C1CC1: barrier 197 ± 2 kJ/mol, energy change -56 ± 2 kJ/mol
**CCCC(=O)C([O-])C(C)C**
- CC/C=C(\[O-])C(O)C(C)C: barrier 71 ± 2 kJ/mol, energy change -41 ± 2 kJ/mol
- CCC/C([O-])=C(\O)C(C)C: barrier 195 ± 2 kJ/mol, energy change 23 ± 2 kJ/mol
- CCCOC([C-]=O)C(C)C: barrier 321 ± 2 kJ/mol, energy change 167 ± 2 kJ/mol
**C=C=CN(C)S.CC(P)C=O**
- C=C[C@H](P[C@@H](C)C=O)N(C)S: barrier 137 ± 3 kJ/mol, energy change -141 ± 3 kJ/mol
- C[C@H](P)[C@@H](O)CC#CN(C)S: barrier 156 ± 3 kJ/mol, energy change -37 ± 3 kJ/mol